Easiest reactions found, calculated (gas phase, electronic energies; relative to separate molecules; products apart, ions in contact; closed-shell steps only; from a machine-learned potential)

C=C1NCC1=N.COC(C)CP
* CC1=NCC1=N.COC(C)CP, barrier 31.9 ± 2.2 kcal/mol, ΔE -6.0 ± 0.8 kcal/mol
* CO[C@H](C)CPC[C@H]1NCC1=N, barrier 49.9 ± 0.9 kcal/mol, ΔE -21.3 ± 0.8 kcal/mol
C/N=C(\NO)C1(NO)SB1C
* C/N=C(\NO)C(=N)SB(C)O, barrier 15.2 ± 0.8 kcal/mol, ΔE -81.7 ± 0.8 kcal/mol
* C/N=C(NO)/C(=N/O)B(C)S, barrier 56.0 ± 0.8 kcal/mol, ΔE -20.9 ± 0.8 kcal/mol
[O-]CC(Cl)c1ccco1
* OCC(Cl)c1[c-]cco1, barrier 13.9 ± 0.6 kcal/mol, ΔE +9.9 ± 0.6 kcal/mol
* C1=CC2OCC=C2O1.[Cl-], barrier 29.2 ± 0.6 kcal/mol, ΔE -7.5 ± 0.6 kcal/mol
* OC[C-](Cl)c1ccco1, barrier 31.3 ± 0.6 kcal/mol, ΔE +6.2 ± 0.6 kcal/mol
* C=O.[O-]/C=C\C=C=CCl, barrier 38.5 ± 0.6 kcal/mol, ΔE +27.3 ± 0.6 kcal/mol
* [Cl-].c1coc(C2CO2)c1, barrier 38.5 ± 2.1 kcal/mol, ΔE -14.3 ± 0.6 kcal/mol
* Cl[C@H]1CO[C@H]2[CH-]C=C1O2, barrier 47.4 ± 0.6 kcal/mol, ΔE +34.4 ± 0.6 kcal/mol
* OCC(Cl)c1cc[c-]o1, barrier 61.4 ± 0.6 kcal/mol, ΔE +14.1 ± 0.6 kcal/mol
* OCC(Cl)c1c[c-]co1, barrier 71.1 ± 0.7 kcal/mol, ΔE +20.0 ± 0.6 kcal/mol
CN/C=C1\CC(C)(F)NCN1
* C=NC(C)(F)C/C(N)=C\NC, barrier 59.5 ± 0.8 kcal/mol, ΔE +11.5 ± 0.8 kcal/mol
* C/N=C/[C@H]1C[C@](C)(F)NCN1, barrier 66.7 ± 0.8 kcal/mol, ΔE -5.3 ± 0.8 kcal/mol
* CN/C=C1\C=C(C)NCN1.F, barrier 74.4 ± 0.8 kcal/mol, ΔE +13.2 ± 0.8 kcal/mol
* CN[C@H]1N[C@@]12CN[C@@](C)(F)C2, barrier 77.0 ± 2.1 kcal/mol, ΔE +11.8 ± 0.8 kcal/mol
* CNCC1=CC(C)(F)NCN1, barrier 79.6 ± 0.8 kcal/mol, ΔE -3.6 ± 0.8 kcal/mol